Partners for CP(C)C=C=O: lowest calculated barriers found (gas phase, electronic energies; relative to separate molecules; from a machine-learned potential, ±0.03 eV)

| partner | products | barrier (eV) | reaction energy (eV) |
|---|---|---|---|
| acetic acid | CC(=O)OC(=O)CP(C)C | 0.66 | -0.91 |
| hydrazoic acid | CP(C)(C=C=O)=NN=N | 0.89 | -0.24 |
| cyclopentadiene | CP(C)[C@@H]1C(=O)[C@H]2CC=C[C@H]21 | 0.98 | -0.93 |
| furan | CP(C)/C=C1\O[C@@H]2C=C[C@H]1O2 | 1.08 | 0.32 |
| 1-methoxybutadiene | CO[C@@H]1C=CCC(=O)[C@H]1P(C)C | 1.10 | -1.53 |
| hydrazine | CP(C)/C=C(\O)NN | 1.17 | -0.69 |
| ammonia | CP(C)/C=C(/N)O | 1.22 | -0.68 |
| pyrrole | CP(C)CC(=O)C1C=CC=N1 | 1.62 | -0.40 |
| aniline | CP(C)[C@@H]1C(=O)[C@H]2C=C[C@]1(N)C=C2 | 1.73 | 0.16 |
| imidazole | CP(C)CC(=O)C1C=NC=N1 | 1.75 | -0.31 |